Computed reactant, transition state and product (gas phase, electronic energies; from a machine-learned potential, ±3 kJ/mol)

CCC1=C(NC)OCCC=C1 → CCC1C=CCCO/C1=N\C ([1,3] hydrogen shift)

Start (Å)
C 0.66 2.25 1.77
C 0.48 0.74 1.96
C 0.48 -0.02 0.66
C -0.64 -0.59 0.17
N -1.84 -0.73 0.84
C -3.08 -0.52 0.11
O -0.73 -1.21 -1.04
C -0.06 -0.59 -2.14
C 1.37 -1.07 -2.27
C 2.23 -0.62 -1.13
C 1.81 -0.16 0.06
H 0.71 2.77 2.72
H 1.58 2.45 1.22
H -0.17 2.66 1.19
H 1.29 0.36 2.59
H -0.43 0.57 2.54
H -1.84 -0.30 1.75
H -3.18 -1.26 -0.67
H -3.15 0.47 -0.34
H -3.91 -0.64 0.80
H -0.09 0.49 -2.01
H -0.64 -0.86 -3.01
H 1.77 -0.68 -3.21
H 1.37 -2.16 -2.36
H 3.30 -0.65 -1.30
H 2.60 0.16 0.73

Saddle point (Å), 226 kJ/mol above the start
C 0.38 2.42 0.84
C 0.26 1.15 1.69
C 0.43 -0.16 0.92
C -0.72 -0.55 0.10
N -1.58 -1.14 0.89
C -2.98 -1.36 0.55
O -0.96 -0.45 -1.19
C 0.12 0.10 -1.98
C 1.32 -0.81 -2.03
C 2.18 -0.78 -0.79
C 1.78 -0.43 0.44
H 0.34 3.32 1.45
H 1.33 2.43 0.30
H -0.42 2.48 0.11
H 1.02 1.17 2.47
H -0.71 1.16 2.20
H -0.63 -1.00 1.71
H -3.05 -2.11 -0.24
H -3.46 -0.45 0.20
H -3.50 -1.73 1.43
H 0.38 1.08 -1.58
H -0.32 0.22 -2.97
H 1.93 -0.50 -2.88
H 0.98 -1.82 -2.26
H 3.23 -1.03 -0.94
H 2.55 -0.37 1.21

Product (Å), -6 kJ/mol from the start
C 0.32 2.35 0.79
C 0.32 1.17 1.75
C 0.42 -0.23 1.10
C -0.83 -0.58 0.32
N -1.79 -1.11 0.96
C -3.01 -1.40 0.22
O -1.00 -0.31 -1.00
C 0.06 0.18 -1.83
C 1.23 -0.77 -1.95
C 2.13 -0.76 -0.75
C 1.77 -0.49 0.50
H 0.27 3.28 1.35
H 1.23 2.37 0.19
H -0.54 2.32 0.12
H 1.16 1.27 2.44
H -0.59 1.18 2.35
H 0.34 -0.92 1.95
H -2.82 -2.12 -0.58
H -3.42 -0.50 -0.24
H -3.74 -1.81 0.91
H 0.40 1.15 -1.47
H -0.42 0.31 -2.80
H 1.81 -0.46 -2.82
H 0.86 -1.78 -2.17
H 3.17 -0.98 -0.94
H 2.56 -0.49 1.25

Changing bonds at start, saddle and product (Å; atoms numbered as listed): N5–H17 1.00, 1.26, 2.35; C3–H17 2.58, 1.56, 1.09